Isomers by computed energy, kcal/mol (electronic energies, gas phase; best shapes found; from a machine-learned potential, ±0.7 kcal/mol)

CSC(=O)C(C)S  0.0
COC(=S)C(C)S  13.6
CS[C@@]1(O)S[C@@H]1C  17.3
CS/C(O)=C(/C)S  18.1
C[SH+]C(=O)C(C)[S-]  44.5

C=N[C@@]1(C)CCC[C@@H](O)C1  0.0
CN1O[C@@H]2CCC[C@@]1(C)C2  28.0
CN(O)C1(C)CC=CCC1  38.1
CNOC1C=C(C)CCC1  39.6
C=C1CCCC(ONC)C1  41.0
CN1OC=CCCC1(C)C  45.6

COCC(O)=C=C(N)C#N  0.0
COCC#CC(N)(O)C#N  10.6
COC=C=C1C(=N)C1(N)O  46.4

CC(=O)C(C)CC=C=C=N  0.0
CC(=O)C(C)C(=N)C1=CC1  7.8
C/C=C(/C)OC1CC1=C=N  26.1